Loss of water, calculated (electronic energies, gas phase; products apart, ions in contact; closed-shell steps only)

(barrier, reaction energy; kJ/mol)
- C/C(=N\OO)ON1COO1 → C=C(N=O)ON1COO1.O: 137 ± 9, -112 ± 3
- O=C1OC([O-])=C(Cl)C1O → O.O=C1OC([O-])=C=C1Cl: 140 ± 3, 54 ± 3
- C=C(F)[C@@H](C)[C@H](O)S → C=C(F)C(C)C=S.O: 177 ± 2, 56 ± 2
- C=C(ON)[C@@H]1CC[C@@]1(N)O → C=C(ON)C1CCC1=N.O: 245 ± 3, 57 ± 3
- C/N=C(/C)C(O)CS → C/N=C(C)\C=C\S.O: 291 ± 2, 39 ± 2
- CN[C@@H](S)[C@@](O)(F)CCCl → CNC(S)/C(F)=C/CCl.O: 343 ± 3, 114 ± 3